Isomers, calculated energies in kcal/mol (gas phase, no zero-point energy; best shapes found; ±0.6 kcal/mol)

isomer,energy
CC(F)(C=N)CN,0
C/C(N)=C(/F)CN,2
NC[C@]1(F)C[C@H]1N,17

isomer,energy
C#C[C@]1(C)C=CO[C@@]1(O)CC,0
C#CC(C)(/C=C\O)C(=O)CC,4
C=C1O/C(=C/C)C1(C)/C=C\O,8
C#CC(C)(/C=C\O)/C(O)=C\C,18
C#C[C@]1(C)[C@@H](CO)[C@@]1(O)C=C,30

isomer,energy
C=C(NC)[C@@H](Cl)[C@@H](C)Cl,0
C=C(Cl)[C@H](NC)[C@@H](C)Cl,6
CN[C@@H](/C=C\Cl)[C@@H](C)Cl,7

isomer,energy
C/C(CN)=C1/CCCN1,0
C=C(CN)/C(C)=N\CC,14
C=C(CN)C(=C)NCC,15
CC/N=C1\CCC1CN,16
CC/N=C1\CC1(C)CN,31